Loss of hydrogen cyanide, calculated barrier and reaction energy (electronic energies, gas phase; products apart; closed-shell steps only; machine-learned potential, ±0.6 kcal/mol)

(barrier, reaction energy; kcal/mol)
C=NC(C)C#CF | C#N.CC=C=CF | 33.6 | -12.2
C#CC(CC)(CBN)N=C | C#N.C=C=C(CC)CBN | 41.0 | -0.6
C=C(CC)N1C2N=S21 | C#N.CCC1=NSC1 | 41.3 | -3.3
C#CC(=C=O)CN=C | C#CC(=C)C=O.C#N | 49.5 | -0.7
CC/C(C)=C(\O)OC#N | C#N.C=C(CC)C(=O)O | 54.1 | -20.3
C=NNC(C)C(=C)CC | C#N.C=C(CC)C(C)N | 60.9 | -12.9
C=C=C(C#N)N=C | C#N.C=C=C=C=N | 63.2 | 31.4
C=NN(C)/C(CC)=N/CC | C#N.CC/N=C(\CC)NC | 71.2 | -11.3
C=C(N)C(C)(C)C(C=N)CC | C#N.C=C(N)C(C)(C)CCC | 101.1 | 7.0